Computed reactions, easiest found (gas phase, electronic energies; products apart; closed-shell steps only)

CCN/C=C/C(C)=N/C(C)C
- C.C=C/N=C(C)/C=C/NCC: ΔE = 0.83 ± 0.03 eV, Ea = 3.39 ± 0.09 eV
N[C@]1([C@@H](F)Cl)NC1=O
- N=C([O-])C(=[NH2+])C(F)Cl: ΔE = -0.13 ± 0.02 eV, Ea = 0.39 ± 0.02 eV
CC12OC1C1(F)[C-]2[S+]1N
- C[C@]12O[C@H]1C(F)=C2SN: ΔE = -1.77 ± 0.03 eV, Ea = 0.47 ± 0.03 eV
- CC1(/C=C(/F)SN)[C]O1: ΔE = -1.15 ± 0.03 eV, Ea = 1.79 ± 0.03 eV